Computed reactions, easiest found (gas phase, electronic energies; reactants and products apart; from a machine-learned potential)

reaction, barrier, reaction energy (kJ/mol)
C=C(C)/C(=C/F)C(N)N>>CC1=C(C(N)N)C(F)C1  150 ± 3  10 ± 3
C=C(C)/C(=C/F)C(N)N>>C=C(C)/C(C=N)=C/F.N  238 ± 3  46 ± 3
C=C(C)/C(=C/F)C(N)N>>C=C(C)/C=C/F.N=CN  272 ± 3  30 ± 3
C=C(C)/C(=C/F)C(N)N>>C=C(C)[C@@H]1[C@@H](F)C1(N)N  289 ± 3  31 ± 3
O=C1CCSN=C=N1>>N#CNC(=O)CC=S  178 ± 3  -61 ± 2
O=C1CCSN=C=N1>>N#CNSCC=C=O  184 ± 2  31 ± 2
O=C1CCSN=C=N1>>OC1=CCSN=C=N1  292 ± 2  69 ± 2
CC1(C)OS1>>CC(C)=[O+][S-]  128 ± 1  57 ± 2
CC1(C)OS1>>CC(C)=S=O  161 ± 8  -57 ± 2
CC1(C)OS1>>C=C(C)SO  262 ± 2  -26 ± 1
C=C1[CH-][N+]#CC1.C=Nc1ccsn1>>C=C1C=NC2(C1)CN2c1ccsn1  -21 ± 9  -326 ± 9